Calculated relative energies of isomers, kJ/mol (electronic energies, gas phase; best shapes found; ±3 kJ/mol)

C[C@H](N)O[C@H]1CCCC1=O  0
C[C@H](N)O[C@H]1C=CC[C@H]1O  56
C[C@H](N)O[C@H]1C=CCOC1  91
C=CC[C@@H](C=O)O[C@H](C)N  97

---

C/N=C(/F)CC(C)(O)C=S  0
C/C(CC(C)(O)C=S)=N/F  135
C=C1C[C@@](C)(O)[C@H](S)N1F  156
C=C(CC(C)(O)C=S)NF  194
C[C@@]1(NF)C[C@@](C)(C=S)O1  206